Computed reactions and their energies (gas phase, no zero-point energy; relative to the pair in contact; products in contact; ±0.8 kcal/mol)

reaction, reaction energy (kcal/mol)
Clc1ccc(C2CO2)cc1.[BH4-]>>B.CC([O-])c1ccc(Cl)cc1  1.0
Clc1ccc(C2CO2)cc1.[BH4-]>>B.[O-]CCc1ccc(Cl)cc1  7.1